Isomers, calculated energies in kJ/mol (gas phase, electronic energies; best shapes found; from a machine-learned potential)

| isomer | energy |
|---|---|
| CCC1CCCP1Cl | 0 |
| CCC/C(CC)=P\Cl | 73 ± 2 |
| C/C=C\CCCPCl | 104 ± 2 |

| isomer | energy |
|---|---|
| CC1=NSC1(C)Br | 0 |
| C=C(Br)/C(C)=N\S | 24 ± 9 |
| C/C(Br)=C(/C)N=S | 61 ± 9 |
| CC(Br)=C=[N+](C)[S-] | 155 ± 9 |

| isomer | energy |
|---|---|
| [NH-]c1c[nH+]oc1CBr | 0 |
| [O-]/[NH+]=C\C1=C(CBr)N1 | 139 ± 2 |
| BrCC12NC1=CNO2 | 171 ± 2 |

| isomer | energy |
|---|---|
| C=C=C1NC(C)=CC1(O)O | 0 |
| C=CC(=N)C(O)(O)C#CC | 47 ± 3 |
| C=C[C@]1(N)O[C@@]1(O)C#CC | 94 ± 3 |
| C=C=C(N)C(O)(O)C#CC | 121 ± 3 |

| isomer | energy |
|---|---|
| C=C1[C@H](C)CC[C@]1(C)F | 0 |
| C=C[C@]1(C)C[C@H]1[C@@H](C)F | 101 ± 3 |
| C=C=C(C)CCC(C)F | 118 ± 3 |

| isomer | energy |
|---|---|
| C=CC(=N)C(Br)OC | 0 |
| C=C=C(N)C(Br)OC | 71 ± 2 |
| COCC1=C(N)C1Br | 122 ± 2 |

| isomer | energy |
|---|---|
| C/C=C/C(C(=N)CN)=C(/C)N | 0 |
| C[C@H]1CC2=C(N)C[C@]2(N)CN1 | 2 ± 3 |
| C=C(N)C(/C=C/C)=C(\N)CN | 8 ± 3 |
| C=C(N)C(/C=C/C)=C(/N)CN | 10 ± 3 |
| C/C=C/C1=C(N)CC1(N)CN | 39 ± 3 |
| CC/C=C1/[C@]2(N)CN[C@@]1(N)C2 | 61 ± 3 |
| CCC=C=C(N)CC(=N)CN | 81 ± 3 |

| isomer | energy |
|---|---|
| CC(C)(C=O)C[Si](C)(C)Cl | 0 |
| CC1(C)C[C@H](O)C[Si@]1(C)Cl | 2 ± 3 |
| CC(C)(CC=O)[Si](C)(C)Cl | 18 ± 3 |

| isomer | energy |
|---|---|
| CC1C=C(C#N)CC1 | 0 |
| CC1CC#CN=CC1 | 270 ± 3 |
| CC1C=C=C=NCC1 | 282 ± 3 |
| CC1=CC#CNCC1 | 283 ± 3 |
| C1#C[C@H]2C[C@H]2CCN1 | 322 ± 3 |
| C[C@H]1[C@@H]2C#CNC[C@H]12 | 388 ± 3 |

| isomer | energy |
|---|---|
| CC1(C(N)=S)CSCN1 | 0 |
| C/C(=C/SCN)C(N)=S | 62 ± 3 |
| C=C(CSCN)C(N)=S | 68 ± 3 |
| C=NC(C)(CS)C(N)=S | 72 ± 3 |